[R]CBr with acetic acid (addition): computed barriers against R (gas phase, electronic energies; relative to separate molecules; closed-shell steps only; lowest routes found; ±0.5 kcal/mol)

R = bromo: BrCBr.CC(=O)O → CC(O)(O)C(Br)Br

| R | barrier relative to R = H (kcal/mol) | reaction energy (kcal/mol) |
|---|---|---|
| chloro | -6.5 | 0.7 |
| tert-butyl | 0.9 | 6.9 |
| H | 0.0 | 0.5 |
| difluoromethyl | -1.8 | 3.7 |
| bromo | -7.6 | 0.8 |
(R = H: 78.2 kcal/mol)